Calculated reactions (electronic energies, gas phase; closed-shell steps only)

reaction, barrier (kcal/mol)
O=C(F)CC1ON=CC1=O>>N=CC(=O)C(=O)CC(=O)F  54.8 ± 2.1
O=C(F)CC1ON=CC1=O>>OC1(F)Cc2oncc2O1  57.6 ± 0.7
O=C(F)CC1ON=CC1=O>>F.O=C=CC1ON=CC1=O  64.3 ± 0.7
O=C(F)CC1ON=CC1=O>>O=C(F)/C=C/C(=O)/C=N\O  65.2 ± 0.7
O=C(F)CC1ON=CC1=O>>O=N/C=C1/OC1CC(=O)F  66.8 ± 0.7
O=C(F)CC1ON=CC1=O>>O=C(F)Cc1oncc1O  71.2 ± 0.8
O=C(F)CC1ON=CC1=O>>N=C=C=O.O=CCC(=O)F  74.3 ± 0.7
O=C(F)CC1ON=CC1=O>>O=C1C=NOC1/C=C(/O)F  77.5 ± 0.7
CO[C@@H]1CCO[C@H]1N>>COC(C=N)CCO  55.7 ± 0.6
CO[C@@H]1CCO[C@H]1N>>CO/C(=C\N)CCO  66.9 ± 0.6
CO[C@@H]1CCO[C@H]1N>>C=C[C@@H](OC)[C@H](N)O  82.8 ± 0.6
CO[C@@H]1CCO[C@H]1N>>CCC(OC)C(N)=O  88.6 ± 2.1
C/C(O)=C1\NC=CCN1C>>C=C[C@@H]1N/C(=N/C)[C@]1(C)O  58.9 ± 0.8
C/C(O)=C1\NC=CCN1C>>C=CCN/C(=N/C)C(=C)O  77.0 ± 0.7
N=NC1C/C1=C(/[SiH3])P>>N#N.[SiH3]C(P)C1=CC1  23.1 ± 0.6
N=NC1C/C1=C(/[SiH3])P>>C=C1C=NNC1([SiH3])P  32.8 ± 2.1
N=NC1C/C1=C(/[SiH3])P>>C/C(=C\N=N)C([SiH3])=P  41.2 ± 2.1
N=NC1C/C1=C(/[SiH3])P>>N/N=C\C=C=C([SiH3])P  42.4 ± 0.6
N=NC1C/C1=C(/[SiH3])P>>N/N=C1/C/C1=C(/[SiH3])P  65.3 ± 0.6
CN/C(Br)=C\CO>>C=C/C(Br)=N/C.O  31.4 ± 0.5
C=C1C(C)CP1S>>CC1=P(=S)CC1C  38.3 ± 0.5
C=C1C(C)CP1S>>C=CC(C)CP=S  50.2 ± 0.5
C=C1C(C)CP1S>>CC1CC/C1=P\S  54.4 ± 2.1
C=C1C(C)CP1S>>C=C(P=S)C(C)C  55.9 ± 0.5